Computed reactions, easiest found (gas phase, no zero-point energy; products apart; ±0.6 kcal/mol)

CCCSC=C=C=N
* C#CC#N.CCCS, ΔE = +6.3 kcal/mol, barrier 43.6 kcal/mol
* C#CC=N.CCC=S, ΔE = +22.8 kcal/mol, barrier 45.7 kcal/mol
* C=CC.N=C=CC=S, ΔE = +8.1 kcal/mol, barrier 46.5 kcal/mol
* CCCS/C=C/C#N, ΔE = -36.1 kcal/mol, barrier 70.4 kcal/mol
* CCCNC#CC=S, ΔE = +2.6 kcal/mol, barrier 71.2 kcal/mol
* C#CC(=N)CC.C=S, ΔE = +23.1 kcal/mol, barrier 85.1 kcal/mol
* N=C=CC1CCCS1, ΔE = -26.3 kcal/mol, barrier 88.8 kcal/mol